Isomers, calculated energies in eV (gas phase, electronic energies; best shapes found; ±0.02 eV)

isomer,energy
N=CC(=O)C=O,0.00
[O-]c1c[nH+]oc1,1.95
C1=C2OC2NO1,4.71